Easiest reactions found, calculated (electronic energies, gas phase; products apart; closed-shell steps only; machine-learned potential)

reactant: CC(=C=O)/N=N/CON
product: C=NNC(C)=C=O.N=O
barrier: 47.2 ± 0.6 kcal/mol
reaction energy: 34.0 ± 0.6 kcal/mol

reactant: CC(=C=O)/N=N/CON
product: C=C(C=O)/N=N/CON
barrier: 72.4 ± 0.7 kcal/mol
reaction energy: 3.7 ± 0.6 kcal/mol

reactant: CC(=C=O)/N=N/CON
product: CC(=C=O)/N=N/C(N)O
barrier: 77.0 ± 2.1 kcal/mol
reaction energy: -45.2 ± 0.6 kcal/mol

reactant: CC(=C=O)/N=N/CON
product: CN(CON)N=C=C=O
barrier: 78.4 ± 0.6 kcal/mol
reaction energy: 17.6 ± 0.6 kcal/mol